Computed barriers and reaction energies (gas phase, no zero-point energy; relative to separate molecules; ±0.9 kcal/mol)

C1NC[PH:2]C1=[CH2:1].CC(C)/[CH:3]=[CH:4]\Br → CC(C)[CH:3]([CH2:1]C1=[P:2]CNC1)[CH2:4]Br (addition): broken P2-H5; formed C1-C3, H5-C4; Ea = 32.9 kcal/mol; energy change -26.3 kcal/mol

C1NC[C:2](=[CH2:1])P1.C[CH:3](C)/C=[CH:4]\Br → C[C:3](C)=C[C@@H:4](Br)[C@:2]1([CH3:1])CNCP1 (addition): broken C3-H5; formed C1-H5, C2-C4; Ea = 40.6 kcal/mol; energy change -28.4 kcal/mol

C1PC(=[CH2:1])[CH2:2][NH:3]1.CC(C)/[CH:4]=[CH:5]\Br → CC(C)[C@@H:4]1[CH2:1]C(=[CH2:2])PC[NH:3][C@@H:5]1Br (two become one): broken C2-N3; formed C1-C4, N3-C5; Ea = 59.2 kcal/mol; energy change -28.8 kcal/mol